Computed reactions, easiest found (gas phase, no zero-point energy; reactants and products apart; closed-shell steps only; from a machine-learned potential)

reactant: C[C@@H]1O[C@H](O)S1.N=CC#CSN
product: C[C@@H]1O[C@H](O/C(C=N)=C/SN)S1
barrier: 47.1 ± 0.8 kcal/mol
reaction energy: -26.9 ± 0.8 kcal/mol


reactant: C[C@@]1(C#N)C[C@@H](F)/C1=C/S
product: C[C@@]12C[C@@H](F)[C@]1(C=S)C2=N
barrier: 46.9 ± 0.7 kcal/mol
reaction energy: 31.2 ± 0.7 kcal/mol

reactant: C[C@@]1(C#N)C[C@@H](F)/C1=C/S
product: C.N#CC1=C(C=S)C(F)C1
barrier: 68.0 ± 0.7 kcal/mol
reaction energy: 20.3 ± 0.7 kcal/mol


reactant: C[C@@H](O)N1C(=O)[C@]12C=NC(F)=C2Br
product: C=CN1C(=O)C12C=NC(F)=C2Br.O
barrier: 75.8 ± 0.9 kcal/mol
reaction energy: 17.9 ± 0.9 kcal/mol


reactant: CC(=S)P1CO1.CC1=[O+][BH2-]1
product: CC(=S)PCOC1(C)BO1
barrier: 24.9 ± 0.9 kcal/mol
reaction energy: -30.1 ± 0.7 kcal/mol

reactant: CC(=S)P1CO1.CC1=[O+][BH2-]1
product: BOC(C)CC(=S)P1CO1
barrier: 36.9 ± 0.7 kcal/mol
reaction energy: -48.3 ± 0.7 kcal/mol


reactant: C/C=C(\C=O)CN
product: C=C/C(=C\O)CN
barrier: 34.8 ± 0.5 kcal/mol
reaction energy: 9.5 ± 0.5 kcal/mol

reactant: C/C=C(\C=O)CN
product: CC1OC=C1CN
barrier: 58.0 ± 0.5 kcal/mol
reaction energy: 24.8 ± 0.5 kcal/mol

reactant: C/C=C(\C=O)CN
product: C=C/C(=C/O)CN
barrier: 62.1 ± 0.5 kcal/mol
reaction energy: 6.6 ± 0.5 kcal/mol

reactant: C/C=C(\C=O)CN
product: CCC1(C=O)CN1
barrier: 77.3 ± 0.5 kcal/mol
reaction energy: 9.3 ± 0.5 kcal/mol


reactant: C=C(C=C=CC)OCC
product: C/C=C1/C=C(OCC)C1
barrier: 36.8 ± 0.5 kcal/mol
reaction energy: -5.9 ± 0.4 kcal/mol

reactant: C=C(C=C=CC)OCC
product: C=C.CC=C=CC(C)=O
barrier: 50.2 ± 0.4 kcal/mol
reaction energy: 6.2 ± 0.4 kcal/mol

reactant: C=C(C=C=CC)OCC
product: CC#C/C=C(\C)OCC
barrier: 50.3 ± 0.4 kcal/mol
reaction energy: -5.2 ± 0.4 kcal/mol

reactant: C=C(C=C=CC)OCC
product: C=C/C=C\C(=C)OCC
barrier: 71.3 ± 0.4 kcal/mol
reaction energy: -12.5 ± 0.4 kcal/mol

reactant: C=C(C=C=CC)OCC
product: C=C=CC#CC.CCO
barrier: 71.9 ± 0.4 kcal/mol
reaction energy: 33.3 ± 0.4 kcal/mol

reactant: C=C(C=C=CC)OCC
product: C/C=C(\CC)C1CC1=O
barrier: 73.9 ± 0.4 kcal/mol
reaction energy: -4.2 ± 0.4 kcal/mol